Calculated start, saddle point and product (gas phase, electronic energies; from a machine-learned potential, ±0.6 kcal/mol)

O=CS[C@H]1CO[C@@H]1F → O=CC1CO[CH-][S+]1F

Start (Å)
O 1.04 1.21 1.92
C 1.87 1.04 1.07
S 1.64 0.03 -0.36
C -0.03 -0.51 0.03
C -1.14 0.54 -0.06
O -1.74 -0.17 -1.18
C -0.76 -1.17 -1.15
F -1.29 -2.39 -0.82
H 2.87 1.49 1.10
H -0.03 -1.12 0.93
H -1.81 0.58 0.80
H -0.82 1.53 -0.35
H -0.24 -1.29 -2.10

Saddle point (Å), 45.0 kcal/mol above the start
O 0.67 1.45 1.24
C 1.74 0.95 0.85
S 1.78 -0.47 -0.06
C -0.05 -0.66 0.07
C -0.65 0.67 0.42
O -2.03 -0.45 -0.79
C -0.88 -0.96 -1.17
F -0.88 -2.36 -1.37
H 2.68 1.45 1.09
H -0.25 -1.42 0.83
H -1.38 0.74 1.20
H -0.74 1.40 -0.38
H -0.43 -0.57 -2.10

Product (Å), +31.0 kcal/mol from the start
O 0.85 1.42 0.88
C 1.70 0.39 0.84
S 1.29 -1.01 0.09
C -0.47 -0.52 0.16
C -0.50 0.94 0.65
O -2.13 -1.35 -1.33
C -1.16 -0.65 -1.19
F 0.99 -1.56 -1.69
H 2.72 0.64 1.06
H -0.96 -1.19 0.86
H -1.04 1.03 1.59
H -0.93 1.60 -0.09
H -0.78 0.01 -1.98

Bond lengths, start to saddle to product (Å; atoms in order): C5-O6 1.45, 2.15, 3.44; C7-F8 1.37, 1.41, 2.39; O1-C5 3.02, 1.74, 1.44; S3-F8 3.82, 3.52, 1.88